Loss of ethanol: 6 computed examples (gas phase, electronic energies; products apart; closed-shell steps only; machine-learned potential, ±0.6 kcal/mol)

barrier, reaction energy in kcal/mol
CCOC(CC)=C1CC1>>CC=C=C1CC1.CCO  86  32
CCOC(CC)(CO)ON>>CCC(C=O)ON.CCO  60  13
CCOCCC(C)C=S>>C=CC(C)C=S.CCO  71  17
C[C@H](O)C(C)(O)[C@H](C)O>>CC(=O)C(C)O.CCO  101  15
CCOC1(N)CC[SiH2]1>>CCO.NC1=[SiH]CC1  63  37
CC[C@H](SCN)C(=O)[C@@H](C)O>>CCC1SCNC1=O.CCO  74  -4